Isomers, calculated energies in kcal/mol (gas phase, electronic energies; best shapes found; from a machine-learned potential, ±0.6 kcal/mol)

C=C1CCNC(C)[SiH2]1 < C=NC(C)[SiH2]C(=C)C < C[C@H]1[SiH2][C@]2(C)CCN12 < C[C@H]1[SiH2][C@@]2(C)CCN12 < C=CNCCC(C)=[SiH2] < C=C1[CH-]C[NH2+]C(C)[SiH2]1
0.0, 13.5, 27.9, 29.0, 38.3, 55.1